Loss of hydrogen bromide: 6 computed examples (gas phase, electronic energies; products apart; closed-shell steps only; machine-learned potential, ±0.6 kcal/mol)

(reaction energy, barrier; kcal/mol)
F[C@]1(S)C[C@]1(Cl)CBr → Br.C=C(Cl)CC(F)=S: 1.3, 38.5
CN(S)C(C)(O)C(N)(N)Br → Br.CN(S)C(C)(O)C(=N)N: 3.1, 53.9
C/C=C(\CBr)C(C)C → Br.C/C=C1\CC1(C)C: 34.7, 78.2
CC(Br)OCO → Br.C=COCO: 24.7, 34.6
CO[C@]1(O)B(C)OCO[C@H]1Br → Br.COC(=O)C1OCOB1C: -9.2, 44.1
CCC/C(Br)=C(/Br)CC → Br.CCC=C=C(Br)CC: 29.8, 69.0